Isomers, calculated energies in kcal/mol (electronic energies, gas phase; best shapes found; machine-learned potential, ±0.6 kcal/mol)

isomer,energy
C[C@H]1C[C@](F)(Cl)N=N1,0.0
C=C(Cl)/N=N\C(C)F,32.1
CC1CC(Cl)=NN1F,39.9
C=CCC(Cl)/N=N/F,48.4

---

isomer,energy
CC[C@]1(C)[C@H](C)C=CN1C,0.0
CC[C@]1(C)[C@H](C)[C@H]1/C=N/C,12.9
C/C=C\[CH-]/[N+](C)=C(\C)CC,40.6